[1,5] shift of a group, calculated (gas phase, electronic energies; closed-shell steps only)

barrier, reaction energy in kcal/mol
CC1=NC(=S)CO1>>CC(=O)/N=C1\CS1  32.9 ± 0.5  19.0 ± 0.5
C=CC(Cl)=C=C(S)C(C)(C)C>>CC(C)(C)C#C/C(Cl)=C\CS  47.0 ± 0.8  0.5 ± 0.8
CCO/C(S)=C(/C)C#N>>CCN=C=C(C)C(=O)S  60.0 ± 2.1  -0.2 ± 0.6
CC/C(=N/OC)C(C)=S>>CC/C(N=O)=C(\C)SC  68.0 ± 0.7  5.4 ± 0.6
CC1=NC(N)C=C1>>Cc1cccn1N  68.2 ± 0.5  11.0 ± 0.5
C=C1C=NC1S>>SCC1=CN=C1  69.0 ± 2.0  33.9 ± 0.4